Isomers by computed energy, eV (gas phase, no zero-point energy; best shapes found; machine-learned potential, ±0.02 eV)

C=C=CCOCC(=O)OC  0.00
C#CCCOCC(=O)OC  0.04
C#C[C@H]1COC[C@]1(O)OC  0.36
COC1(O)C=C=CCOC1  1.01

C/N=C1/CCCCS1  0.00
CNC1=CCCCS1  0.23
C=CCCC(=S)NC  0.32
CN=C=CCCCS  1.37
C=CSC(C=C)NC  1.47
C[N-]C1=CCCC[SH+]1  2.85

OC(F)(Cl)CCl  0.00
OC(Cl)(Cl)CF  0.39
OCC(F)(Cl)Cl  0.47

CC/C(O)=C(/Cl)C(=N)Cl  0.00
C/N=C(Cl)/C(Cl)=C(\C)O  0.21
C=C(O)/C(Cl)=C\NCCl  0.47
C=C(O)/C(Cl)=C(/Cl)NC  0.77